Computed reactions and their energies (electronic energies, gas phase; relative to separate molecules; products in contact)

reaction, reaction energy (kcal/mol)
FC(F)c1ccc[nH]1.O=[O+][O-]>>FC(F)[C@]12NC=C[C@H]1OOO2,-37.7 ± 1.1
FC(F)c1ccc[nH]1.O=[O+][O-]>>FC(F)C1=C[C@H]2OOO[C@H]2N1,-37.7 ± 1.1
FC(F)c1ccc[nH]1.O=[O+][O-]>>FC(F)C1=[NH+][CH-][C@H]2OOO[C@@H]12,-5.0 ± 1.2
FC(F)c1ccc[nH]1.O=[O+][O-]>>FC(F)=C1C=CC=[NH+]1.[O-]OO,+11.9 ± 2.2
FC(F)c1ccc[nH]1.O=[O+][O-]>>FC(F)C1=[N+]=CC=C1.[O-]OO,+12.1 ± 2.1
C/N=C\OCl.COC/C=C/N>>C=N[C@H](OCl)[C@@H](CN)COC,-15.9 ± 0.8
C/N=C\OCl.COC/C=C/N>>C=N[C@H](OCl)[C@@H](N)CCOC,-16.7 ± 0.8
C/N=C\OCl.COC/C=C/N>>CO/C=C/C(N)N(C)COCl,-11.7 ± 0.8